Reactions found by calculation (electronic energies, gas phase; products apart; closed-shell steps only; machine-learned potential)

C=CC1=C([OH:1])[C:2]1(C)[O:3]C>>C=CC1=[C:2](C)C1=[O:1].C[OH:3]
broken O1-H4, C2-O3; formed O3-H4
reaction energy -8 ± 2 kJ/mol, barrier 169 ± 2 kJ/mol

C=C[C:1]1=C(O)[C:2]1(C)[O:3][CH3:4]>>C=C[CH:1]1C(O)=[C:2]1C.[O:3]=[CH2:4]
broken C2-O3, C4-H5; formed C1-H5
reaction energy +67 ± 2 kJ/mol, barrier 192 ± 2 kJ/mol

C=CC1=[C:1](O)[C:2]1(C)[O:3][CH3:4]>>C=CC1=[C:2](C)[CH:1]1O.[O:3]=[CH2:4]
broken C2-O3, C4-H5; formed C1-H5
reaction energy +41 ± 2 kJ/mol, barrier 193 ± 2 kJ/mol

COC1(C)C(C=[CH2:1])=C1[OH:2]>>COC1(C)C(=[O:2])/C1=C/[CH3:1]
broken O2-H3; formed C1-H3
reaction energy -20 ± 2 kJ/mol, barrier 215 ± 2 kJ/mol

C[C:2]1([O:3]C)C(O)=C1C=[CH2:1]>>C[C:2]1=C(O)C/1=C/[CH2:1][O:3]C
broken C2-O3; formed C1-O3
reaction energy +26 ± 2 kJ/mol, barrier 260 ± 2 kJ/mol

C=CC1=[C:1](O)[C:2]1(OC)[CH3:3]>>C=C/C(=[CH:1]\O)[C:2](OC)=[CH2:3]
broken C1-C2, C3-H4; formed C1-H4
reaction energy -137 ± 2 kJ/mol, barrier 377 ± 9 kJ/mol

C=C(C=O)[C@H](C=N)[C@@H:1]([CH3:2])[SH:3]>>C=C(C=O)C(C=N)[CH:1]=[CH2:2].[SH2:3]
broken C1-S3, C2-H4; formed S3-H4
reaction energy +96 ± 3 kJ/mol, barrier 297 ± 3 kJ/mol

C=C(C=O)[C@H:1](C=N)[C@@H:2](C)[SH:3]>>C=C(C=O)[CH2:1]C=N.C[CH:2]=[S:3]
broken C1-C2, S3-H4; formed C1-H4
reaction energy +91 ± 3 kJ/mol, barrier 320 ± 3 kJ/mol

C=C([C@H](C=N)[C@@H](C)[SH:3])[CH:1]=[O:2]>>C=C1[C@H](C=N)[C@@H](C)[S:3][O:2][CH2:1]1
broken S3-H4; formed C1-H4, O2-S3
reaction energy +52 ± 3 kJ/mol, barrier 330 ± 9 kJ/mol

N=C[C@@H](C(C=[O:2])=[CH2:1])[C@H](S)[CH3:3]>>N=C[C@H]1/C(=C/[OH:2])[CH2:1][CH2:3][C@H]1S
broken C3-H4; formed C1-C3, O2-H4
reaction energy -23 ± 3 kJ/mol, barrier 351 ± 4 kJ/mol

C=C(C)[C:1](P)(C=[O:2])[CH2:3][OH:4]>>C=C(C)/[C:1](P)=C/[OH:2].[CH2:3]=[O:4]
broken C1-C3, O4-H5; formed O2-H5
reaction energy +92 ± 3 kJ/mol, barrier 162 ± 3 kJ/mol

CC(=[CH2:1])[C:2](P)(C=O)[CH2:3][OH:4]>>CC([CH3:1])=[C:2](P)C=O.[CH2:3]=[O:4]
broken C2-C3, O4-H5; formed C1-H5
reaction energy +63 ± 3 kJ/mol, barrier 176 ± 3 kJ/mol

C[C:2](C(C=O)(CO)[PH2:3])=[CH2:1]>>C[C:2]1([CH3:1])C(C=O)(CO)[PH:3]1
broken P3-H4; formed C1-H4, C2-P3
reaction energy -35 ± 3 kJ/mol, barrier 231 ± 3 kJ/mol

C=C(C)[C:1](CO)([PH2:2])[CH:3]=O>>C=C(C)[C:1](CO)=[PH:2].O=[CH2:3]
broken C1-C3, P2-H4; formed C3-H4
reaction energy +112 ± 3 kJ/mol, barrier 262 ± 3 kJ/mol

C=C(C)[C:1](C=O)([PH2:2])[CH2:3]O>>C=C(C)[C:1](C=O)=[PH:2].O[CH3:3]
broken C1-C3, P2-H4; formed C3-H4
reaction energy +83 ± 3 kJ/mol, barrier 296 ± 3 kJ/mol

C=C(C)[C:1](P)(C=O)[CH2:2][OH:3]>>C=C(C)[CH:1](P)C=O.[CH2:2]=[O:3]
broken C1-C2, O3-H4; formed C1-H4
reaction energy +78 ± 3 kJ/mol, barrier 365 ± 3 kJ/mol

C/C(=C/C(N)=[N:1]\C)[OH:2]>>CC(/C=C(/N)[NH:1]C)=[O:2]
broken O2-H3; formed N1-H3
reaction energy -42 ± 2 kJ/mol, barrier 86 ± 2 kJ/mol

C/N=C(N)\C=[C:1](\[CH3:2])[OH:3]>>C/N=C(/N)C=[C:1]=[O:3].[CH4:2]
broken C1-C2, O3-H4; formed C2-H4
reaction energy +82 ± 2 kJ/mol, barrier 390 ± 2 kJ/mol